Computed reactant, transition state and product (gas phase, electronic energies; machine-learned potential, ±0.5 kcal/mol)

CC1=C(N)C(O)C1 → C=C(C)/C(N)=C/O (ring opening)

Reactant (Å):
C 1.608 1.281 0.565
C 0.385 0.481 0.296
C 0.106 -0.611 -0.441
N 0.775 -1.400 -1.363
C -1.327 -0.696 0.013
O -2.340 -0.665 -0.968
C -1.033 0.607 0.823
H 2.488 0.835 0.102
H 1.795 1.356 1.638
H 1.510 2.299 0.184
H 0.443 -2.349 -1.408
H 1.780 -1.357 -1.311
H -1.555 -1.554 0.645
H -2.104 0.015 -1.604
H -1.603 1.461 0.453
H -1.163 0.531 1.904

Transition state (Å), 28.2 kcal/mol above it:
C 1.175 -0.513 -1.646
C 0.260 -0.473 -0.467
C -0.159 0.605 0.272
N 0.504 1.783 0.656
C -1.404 0.207 0.842
O -1.786 0.616 2.086
C -0.484 -1.567 0.073
H 0.731 -1.120 -2.438
H 1.359 0.485 -2.047
H 2.138 -0.965 -1.403
H -0.006 2.630 0.449
H 1.445 1.842 0.301
H -2.258 0.015 0.214
H -0.992 0.886 2.559
H -0.844 -2.372 -0.568
H -0.332 -1.852 1.104

Product (Å), at -6.5 kcal/mol:
C 0.794 -0.160 -1.720
C 0.014 -0.633 -0.524
C -0.213 0.345 0.552
N 0.817 1.261 0.967
C -1.382 0.455 1.199
O -1.583 1.327 2.211
C -0.463 -1.882 -0.449
H 0.851 -0.940 -2.476
H 0.329 0.721 -2.163
H 1.811 0.117 -1.443
H 0.965 1.992 0.282
H 1.701 0.788 1.096
H -2.250 -0.134 0.949
H -0.721 1.753 2.342
H -0.350 -2.573 -1.274
H -0.975 -2.233 0.435

Bond lengths, start to saddle to product (Å; atoms in order): C5–C7 1.56, 2.14, 3.00